Calculated relative energies of isomers, kcal/mol (electronic energies, gas phase; best shapes found; ±0.6 kcal/mol)

isomer,energy
CC1=CN(C)CS1,0.0
C=C1CSCN1C,0.6
C=C1CN(C)CS1,2.0
C[C@H]1SCN2C[C@H]12,5.9
CN1CS[C@H]2C[C@H]21,12.6
CN1CC1CC=S,26.5
CN(CS)C1C=C1,52.9

---

isomer,energy
C=N/N=C(/O)C=N,0.0
N=C1CN=NC1O,1.6
N=NCC(=N)C=O,8.8
C/N=N\C(O)C#N,13.5

---

isomer,energy
C=C/C=C(/C=C)C(=O)Cl,0.0
C=CC1=C(Cl)OCC=C1,5.5
C=CC(=C=O)/C=C/CCl,10.8
C=CC(=C=O)/C=C\CCl,11.1
C=CC1=C(Cl)O[C@H]2C[C@@H]12,16.4
C=C=C/C(C=C)=C(\O)Cl,27.7

---

isomer,energy
C=C/C=C(/Cl)C(=O)CC#N,0.0
N#CC[C@]12CC=C[C@@]1(Cl)O2,5.1
N#CCC(=O)C1(Cl)C=CC1,9.5
C=C=C/C(Cl)=C(\O)CC#N,20.6
C=C=C[C@]1(Cl)O[C@H]1CC#N,36.5
C=C=NC(C=C)C(Cl)=C=O,42.5
N#CC/C(O)=C(\Cl)C1C=C1,43.7

---

isomer,energy
C=C(C)C(Cl)=C=C(C)C,0.0
C/C(C#CC(C)C)=C\Cl,1.3
C=C(C#CC(C)C)CCl,3.6
CC(C)=C=C=C(C)CCl,7.9

---

isomer,energy
C=CB1CC(C)N1,0.0
C=CC1CB(C)N1,0.3
CB1CC=NCC1,7.3
C=CB(C)/C=C\N,15.6
C=CB(C)CC=N,21.8
C=C[BH-](C)CC#[NH+],57.8